Isomers by computed energy, kcal/mol (gas phase, electronic energies; best shapes found)

N/N=C\C1(F)CC1=C=S < N=N/C=C(\F)CC#CS < NN=C=C(F)CC=C=S < NN=C=C(F)CC#CS
0.0, 0.9 ± 0.6, 1.6 ± 0.6, 15.1 ± 0.6

---

C[C@@H]1BO[C@H](N)[C@]1(C)N=S < CC1[BH-]2OC(N)C1(C)N=[S+]2 < C[C@@H]1[BH2-]OC(=[NH2+])[C@]1(C)N=S < C[C@@H]1[BH2-][OH+]C(=N)[C@]1(C)N=S
0.0, 1.7 ± 2.1, 16.8 ± 2.1, 44.4 ± 2.1

---

C=CC(=O)OCC(=O)OC < C=C1C(=O)OCC1(O)OC < COC1=COC(=O)CCO1 < C=CC(=O)O/C=C(/O)OC < COC(=O)COC1=CCO1 < C=C=C(O)OCC(=O)OC
0.0, 10.5 ± 0.4, 27.3 ± 0.4, 31.6 ± 0.4, 43.7 ± 0.4, 45.3 ± 0.4

---

CC[Si@H](C)[C@H]1[C@@H](Br)CP1F < CC[Si@H](C)[C@@H]1P(F)[C@]1(C)Br < C=C(Br)[C@@H](PF)[Si@@H](C)CC
0.0, 5.0 ± 0.7, 10.9 ± 0.7

---

CCC[C@@H](C)[C@](C)(N)OC=S < CCC[C@@H](C)[C@]1(C)NSCO1 < C=C(NSCO)C(C)CCC
0.0, 4.8 ± 0.8, 17.1 ± 0.8

---

NC1=C(O)C(N)OC1 < N=C1CO[C@@H](N)[C@@H]1O < N=C/C(O)=C(/N)CO
0.0, 1.4 ± 0.6, 1.9 ± 0.6

---

C=CC(=O)OCCC(=O)O < C=CC(=O)OC(=O)CCO < C=CC1(O)OCC=C(O)O1 < C=C=C(O)OCCC(=O)O
0.0, 13.7 ± 0.4, 35.5 ± 0.4, 44.0 ± 0.4

---

C=CC1=C(N(C)CC)C1 < C/C=C1C=C\1N(C)CC < C/C=C1C=C/1N(C)CC < CCN(C)C12CC=C1C2
0.0, 3.8 ± 0.6, 4.4 ± 0.6, 46.2 ± 0.6

---

C=N/C(CO)=N\N < CN/C(=C/O)N=N < C/N=C(/CO)N=N
0.0, 3.9 ± 0.5, 6.4 ± 0.5

---

C=C(C#CCN)/N=C(\Br)CC < C/C(C#CCN)=N\C1(Br)CC1 < CC(/C=C1\CN1)=N\C1(Br)CC1
0.0, 15.0 ± 0.8, 18.0 ± 0.8